Calculated reactions (gas phase, no zero-point energy; closed-shell steps only)

**CC/C(=C/OC)C(=N)NC**

| product | barrier (kcal/mol) |
|---|---|
| CCC(C=O)=C(NC)NC | 59.4 ± 0.8 |
| CC/C(C#N)=C/OC.CN | 61.8 ± 0.7 |
| CC/C=C/OC.CNC#N | 104.4 ± 0.7 |

---

**C/C=C1/CCCCC1O**

| product | barrier (kcal/mol) |
|---|---|
| C=CC1=CCCCC1.O | 66.4 ± 0.4 |
| C/C=C(\C=O)CCCC | 89.8 ± 0.4 |

---

**C#CC[N+](=C)[B-](F)(F)F**

| product | barrier (kcal/mol) |
|---|---|
| C#CCN(CF)B(F)F | 49.9 ± 0.6 |
| C#N.C=C=C.FB(F)F | 56.1 ± 0.6 |
| C#CCF.C=NB(F)F | 87.0 ± 0.6 |
| C=C1C=[N+]([B-](F)(F)F)C1 | 95.7 ± 0.7 |

---

**CO[C@@H](Br)C[C@@H](C)[SiH3]**

| product | barrier (kcal/mol) |
|---|---|
| Br.CO/C=C\C(C)[SiH3] | 37.2 ± 0.6 |
| Br.CO/C=C/C(C)[SiH3] | 39.3 ± 0.6 |
| CO[SiH2]C(C)CCBr | 80.9 ± 0.6 |
| CO[SiH3].C[C@@H]1C[C@@H]1Br | 83.5 ± 0.6 |
| CCCC(Br)OC[SiH3] | 92.0 ± 0.6 |

---

**C/C=C(/CCC)C(C)S**

| product | barrier (kcal/mol) |
|---|---|
| C=C/C(=C/C)CCC.S | 50.0 ± 0.6 |
| CCC[C@@]1(CC)S[C@H]1C | 51.6 ± 0.6 |
| CCC[C@@]1(CC)S[C@@H]1C | 54.3 ± 0.6 |
| C=C.C=C(CC)C(C)S | 60.1 ± 0.6 |
| C=C/C(=C\C)CCC.S | 62.5 ± 0.7 |
| C/C=C/CCC.CC=S | 76.3 ± 0.6 |

---

**CC[C@@H](F)[C@@](F)(CC)OC**

| product | barrier (kcal/mol) |
|---|---|
| CC/C(F)=C(/CC)OC.F | 55.1 ± 0.7 |
| C/C=C/C(F)(CC)OC.F | 64.8 ± 0.7 |
| C/C=C\C(F)(CC)OC.F | 68.2 ± 0.7 |
| CC/C(F)=C(/F)CC.CO | 83.7 ± 0.7 |
| C.C/C=C\F.CCC(=O)F | 87.5 ± 0.7 |